Isomers by computed energy, kJ/mol (electronic energies, gas phase; best shapes found; machine-learned potential, ±1.7 kJ/mol)

O=C1C=CC[C@H]2CC[C@@H]12  0
O=C1/C=C\C=C\CCC1  48
O=C/C=C\C=C1CCC1  97
O=C=C/C=C\C1CCC1  110
CCC/C=C/C=C=C=O  131

C=CC(C)[SiH2]Cl  0
C=CC(C)([SiH3])Cl  159
C[C@]1([SiH3])C[C@@H]1Cl  185
C[C@H]1[SiH2][C@@]1(C)Cl  198